Easiest reactions found, calculated (gas phase, electronic energies; products apart; closed-shell steps only; ±3 kJ/mol)

reaction, barrier, reaction energy (kJ/mol)
C=C1NC([SiH3])CC1(CC)CC -> CCC1(CC)CC([SiH3])N=C1C | 260 | -39
C=C1NC([SiH3])CC1(CC)CC -> C=C(/N=C\[SiH3])C(C)(CC)CC | 474 | 68
C[C@H](N(O)CCl)[Si@H](C)S -> C/C=N/CCl.C[SiH](O)S | 147 | -201
C[C@H](N(O)CCl)[Si@H](C)S -> C/C(=N\CCl)[SiH](C)S.O | 248 | -83
C[C@H](N(O)CCl)[Si@H](C)S -> C[C@H](/N=C/Cl)[Si@H](C)S.O | 269 | -97
C[C@H](N(O)CCl)[Si@H](C)S -> C=NO[Si](C)(S)CC.Cl | 307 | -112
C[C@H](N(O)CCl)[Si@H](C)S -> C[C@H](N[C@@H](O)Cl)[Si@H](C)S | 382 | -146